Substituent effects on [R]C(C)=C=O with hydroxyborane (addition), computed (gas phase, electronic energies; relative to separate molecules; lowest routes found; ±3 kJ/mol)

R = isopropenyl: BO.C=C(C)C(C)=C=O → C=C(C)C(C)(BO)C=O

| R | barrier relative to R = H (kJ/mol) | reaction energy (kJ/mol) |
|---|---|---|
| amino | -10 | -153 |
| dihydroxyboryl | 20 | -122 |
| H | 0 | -150 |
| isopropenyl | 9 | -126 |
| acetyl | 20 | -110 |
(R = H: 62 kJ/mol)